Calculated relative energies of isomers, kcal/mol (electronic energies, gas phase; best shapes found; machine-learned potential, ±0.6 kcal/mol)

isomer,energy
F[C@@]12COC[C@@H]1CCN2,0.0
C=N[C@]1(F)COC[C@@H]1C,13.9
C=NC(F)(CO)C(=C)C,21.1
C=CCOC/C(F)=N/C,31.1
C=CCOC/C(F)=N\C,34.5

isomer,energy
C=C=C(O)CC(C)C=S,0.0
C#C[C@]1(O)C[C@H](C)[C@H]1S,2.5
C#CC(O)(C=S)CCC,3.3
C=C1O[C@]12C[C@H](C)[C@H]2S,7.8

isomer,energy
CS(=O)(=O)/C=C/CC#N,0.0
N#CCCC1CS1(=O)=O,15.0
CS(=O)(O)=C/C=C\C#N,31.3
CS(=O)(=O)/C=C/C1C=N1,39.5
CS(=O)(O)=C=CCC#N,52.8

isomer,energy
C/N=C1\CN=[N+]2C=CC[C-]12,0.0
C=NN1C=CCC1=C=NC,19.6
C=[N+]1[C-]=C2CC=CN2NC1,46.4

isomer,energy
C=CCCC(CN)C(C)=O,0.0
C=CCC[C@@H]1CNC[C@H]1O,5.7
C=CCCC(CN)CC=O,8.3
C=CCC/C(=C/CO)CN,17.1
C1CC[C@@H]([C@H]2CO2)CNC1,18.5
C=CCC[C@H](CN)[C@H]1CO1,29.1

isomer,energy
C=NC1=C(C)[Si@@H](N)N(O)[C@H]1Br,0.0
C=C1/C(=N\C)[C@H](Br)N(O)[Si@@H]1N,3.4
C=C1/C(=N\C)C(Br)[NH+]([O-])[SiH]1N,36.1